Calculated relative energies of isomers, kcal/mol (gas phase, electronic energies; best shapes found; ±0.5 kcal/mol)

isomer,energy
C=C=C=C(C)C=C,0.0
C=C=C=C/C=C/C,0.2
C=C=CCC#CC,8.6
C=C=C1C/C1=C\C,20.9

isomer,energy
CC#C[Si](C)(C)N,0.0
CC1=C[SiH](C)CN1,13.4
CC#C[SiH](C)CN,36.4
C/C=C1/NC[SiH]1C,38.9
C=C=[C-][SiH](C)[NH2+]C,70.5